Computed reactions and their energies (electronic energies, gas phase; reactants and products apart; closed-shell steps only; machine-learned potential)

Reactions of C1=C2CC(CC1)O2
* C=CCC(=O)C=C, ΔE -2.05 ± 0.01 eV
* C=C=CCCC=O, ΔE -1.40 ± 0.01 eV
* C=CCCC=C=O, ΔE -1.85 ± 0.01 eV

Reactions of CN(C)C1CCC=C1S(C)(=O)=O
* CNC.CS(=O)(=O)C1=CCC=C1, ΔE 0.82 ± 0.04 eV
* CN(C)C1CC=CC1=S(C)(=O)O, ΔE 1.94 ± 0.04 eV
* CN(C)[C@H]1CCC[C@]12CS2(=O)=O, ΔE 0.94 ± 0.04 eV

Reactions of CC#CN(O)S.NP1C/C1=N\O
* C/C=C(/O/N=C1\CP1N)N(O)S, ΔE -1.64 ± 0.04 eV

Reactions of C#CB(N)CC.OCO
* C=C(OCO)B(N)CC, ΔE -1.00 ± 0.03 eV

Reactions of C1C[C@H]2OC[C@H]2NS1
* C=CNSCCC=O, ΔE -0.14 ± 0.02 eV
* OCC1C=CCSN1, ΔE -0.48 ± 0.03 eV
* N[C@@H]1C=[O+][C@@H]1CC[S-], ΔE 2.50 ± 0.09 eV
* COC1C=NSCC1, ΔE -0.26 ± 0.03 eV
* C1=N\SCCCOC/1, ΔE 0.21 ± 0.03 eV

Reactions of C[C@@H]1[C@](C)(O)S[C@]1(C)O
* CC(=O)[C@H](C)[C@](C)(O)S, ΔE -0.19 ± 0.03 eV
* C/C=C(/C)O.CC(O)=S, ΔE 0.62 ± 0.03 eV

Reactions of N=C1OC(O)=C[SiH2]1
* N=C(O)[SiH2]C=C=O, ΔE -0.10 ± 0.02 eV
* N=C1OC(=O)C[SiH2]1, ΔE -0.61 ± 0.02 eV
* Nc1oc(O)c[siH]1, ΔE 1.10 ± 0.02 eV
* OC1=C[SiH2]N=CO1, ΔE -0.72 ± 0.02 eV

Reactions of CSC1=CCCC1CO
* C=O.CSC1=CCCC1, ΔE 0.92 ± 0.03 eV
* [CH2-]/[S+]=C1\CCCC1CO, ΔE 1.60 ± 0.03 eV
* C=C1CCC=C1SC.O, ΔE 0.44 ± 0.03 eV
* CS[C@H]1[C@H]2CC[C@@H]1OC2, ΔE 0.02 ± 0.03 eV

Reactions of C[C@H]1[C@@H]2N=CNP[C@@H]12
* CC(C=P)/C=N/C=N, ΔE -0.21 ± 0.02 eV

Reactions of O=NC1=C(F)SN1
* N=C(N=O)C(F)=S, ΔE -0.80 ± 0.09 eV
* FC(=S)C1=NON1, ΔE 0.10 ± 0.02 eV
* O[N-]C12[N+]#S1=C2F, ΔE 0.57 ± 0.02 eV
* FC12O[N-]C13N[S+]32, ΔE 0.81 ± 0.02 eV

Reactions of N=CC1CC(O)=C(F)O1
* N[C@H]1[C@H]2CC(=O)[C@]1(F)O2, ΔE -0.16 ± 0.03 eV
* N/C=C1\CC(O)=C(F)O1, ΔE 0.01 ± 0.03 eV
* CC(C=N)OC(F)=C=O, ΔE 1.04 ± 0.03 eV

Reactions of COCC1C=C[O+]=C1c1ccc(C#N)cc1
* C/[O+]=C\C1C=CO/C1=C1\C=CC(C#N)=CC1, ΔE 1.86 ± 0.05 eV